Loss of hydrogen sulfide, calculated barrier and reaction energy (gas phase, no zero-point energy; products apart; closed-shell steps only)

(barrier, reaction energy; eV)
C/N=N/PC(C)(S)SC>>C/N=N/P=C(\C)SC.S  2.56 ± 0.03  +0.65 ± 0.03
CC(O)CC(=O)S>>CC(O)C=C=O.S  2.97 ± 0.02  +1.43 ± 0.02
NCC(N)(S)CP>>N=C(CN)CP.S  1.85 ± 0.02  +0.65 ± 0.02
C=C(F)C(C)(S)ON>>C=C(F)C(=C)ON.S  2.39 ± 0.02  +0.76 ± 0.02
CCSC(C)(O)S>>C=C(O)SCC.S  2.62 ± 0.02  +0.82 ± 0.02
C=C(C)CC(C)(S)CO>>C=C(C)/C=C(\C)CO.S  2.81 ± 0.03  +0.88 ± 0.03
CC(C)CNS>>CC(C)C=N.S  2.90 ± 0.09  +0.17 ± 0.02
COCCC(C)(Br)/C=C/S>>C#CC(C)(Br)CCOC.S  3.84 ± 0.03  +1.55 ± 0.03
CCCC(S)C(C)(C)F>>CC/C=C/C(C)(C)F.S  3.09 ± 0.03  +0.88 ± 0.03
CCOC/C=C/C(C)(N)S>>CCOC/C=C/C(C)=N.S  1.58 ± 0.03  +0.47 ± 0.03